Calculated reactions, lowest barriers found (gas phase, electronic energies; reactants and products apart; closed-shell steps only)

Reactant: C=C=C(C)[C@@H]1OC[C@H](O)O1
Product: C=C=C(C)C(O)OCC=O
Reaction energy: 7.2 ± 0.4 kcal/mol
Barrier: 45.4 ± 0.4 kcal/mol

Reactant: C=C=C(C)[C@@H]1OC[C@H](O)O1
Product: C=C1O[C@H]2CO[C@H](O2)[C@@H]1C
Reaction energy: -22.3 ± 0.4 kcal/mol
Barrier: 70.6 ± 0.4 kcal/mol

Reactant: C=C=C(C)[C@@H]1OC[C@H](O)O1
Product: C#C/C(C)=C\OC(O)CO
Reaction energy: 12.0 ± 0.4 kcal/mol
Barrier: 71.2 ± 0.4 kcal/mol

Reactant: C=C=C(C)[C@@H]1OC[C@H](O)O1
Product: C=C=C(C)C(OC)OC=O
Reaction energy: -0.9 ± 0.4 kcal/mol
Barrier: 88.3 ± 0.4 kcal/mol

Reactant: CC(=O)C1CO1.CCCP
Product: CCCP[C@@](C)(O)[C@@H]1CO1
Reaction energy: -13.2 ± 0.7 kcal/mol
Barrier: 40.1 ± 0.7 kcal/mol

Reactant: C=C(C)CSCCN
Product: CC1CNCCSC1
Reaction energy: -10.3 ± 0.6 kcal/mol
Barrier: 60.9 ± 0.6 kcal/mol

Reactant: C=C(C)CSCCN
Product: C=C(C)CNCCS
Reaction energy: 5.7 ± 0.6 kcal/mol
Barrier: 74.1 ± 0.6 kcal/mol

Reactant: C=C(C)CSCCN
Product: C=C1CSC1.CCN
Reaction energy: 24.9 ± 0.6 kcal/mol
Barrier: 93.3 ± 2.1 kcal/mol

Reactant: C=C(C)CSCCN
Product: CC1(C)CSC1CN
Reaction energy: -4.9 ± 0.6 kcal/mol
Barrier: 95.2 ± 0.6 kcal/mol

Reactant: CC1(C)CCC1P
Product: CC(C)CCC=P
Reaction energy: -2.3 ± 0.5 kcal/mol
Barrier: 62.1 ± 2.1 kcal/mol

Reactant: CC1(C)CCC1P
Product: C=C.CC(C)=CP
Reaction energy: 22.1 ± 0.5 kcal/mol
Barrier: 66.9 ± 2.1 kcal/mol

Reactant: CC1(C)CCC1P
Product: CCC(C)(C)C=P
Reaction energy: -3.6 ± 0.5 kcal/mol
Barrier: 73.7 ± 0.5 kcal/mol

Reactant: CC1(C)CCC1P
Product: C=C(C)C(P)CC
Reaction energy: -2.4 ± 0.5 kcal/mol
Barrier: 97.4 ± 0.5 kcal/mol

Reactant: C=CC(=O)N=C.N#CN=C1C=C1
Product: C=NC1=CC[C@@H]2/C(=N\C#N)[C@@H]2O1
Reaction energy: -26.5 ± 0.8 kcal/mol
Barrier: 19.4 ± 0.9 kcal/mol

Reactant: C=CC(=O)N=C.N#CN=C1C=C1
Product: C=NC(=O)C1CN=C=NC12C=C2
Reaction energy: 5.3 ± 0.9 kcal/mol
Barrier: 33.2 ± 0.8 kcal/mol

Reactant: C=CC(=O)N=C.N#CN=C1C=C1
Product: C=NC(=O)C1CC2(C=C2)N=C=N1
Reaction energy: 4.5 ± 0.9 kcal/mol
Barrier: 34.4 ± 0.9 kcal/mol

Reactant: C=CC(=O)N=C.N#CN=C1C=C1
Product: C=N/C(O)=C/CC1=CC/1=N\C#N
Reaction energy: -20.4 ± 0.8 kcal/mol
Barrier: 38.4 ± 0.9 kcal/mol

Reactant: C=CC(=O)N=C.N#CN=C1C=C1
Product: C=NC1=CCC(N=C2C=C2)=NO1
Reaction energy: 16.5 ± 0.8 kcal/mol
Barrier: 41.0 ± 2.2 kcal/mol

Reactant: CO[C@@H]1C[C@H](S)CO1
Product: COCC(S)CC=O
Reaction energy: 6.8 ± 0.6 kcal/mol
Barrier: 78.2 ± 0.6 kcal/mol

Reactant: CO[C@@H]1C[C@H](S)CO1
Product: CO/C=C/C(S)CO
Reaction energy: 13.9 ± 0.6 kcal/mol
Barrier: 79.8 ± 0.6 kcal/mol

Reactant: CO[C@@H]1C[C@H](S)CO1
Product: C=O.CC(S)CC=O
Reaction energy: 15.7 ± 0.6 kcal/mol
Barrier: 93.8 ± 0.6 kcal/mol